Calculated relative energies of isomers, kcal/mol (gas phase, no zero-point energy; best shapes found; machine-learned potential, ±0.6 kcal/mol)

C[C@H]1N=NCC[C@H]1F < C[C@@H]1C[C@H](F)CN=N1 < C=CCC(F)CN=N
0.0, 0.2, 15.8

NCC(O)/C(N)=C(\Cl)SS < NC[C@@H](O)[C@@](N)(S)C(=S)Cl < NC[C@@H]1O[C@]1(N)[C@H](Cl)SS
0.0, 12.7, 20.3

CNC(C)(C)CC#N < CC1(C)CC(=N)CN1 < CN1C(=N)CC1(C)C < C=C=NC(C)(C)NC < CNC(C)(C)C=C=N
0.0, 0.6, 8.9, 27.4, 27.9

C=C1CCc2o[nH]c(=O)c21 < CC1=c2c(=O)[nH]oc2=CC1 < C=C1CC=C2ONC(=O)C12 < C=C1C=CC(ON)=C1C=O < C=C1CC=C(ON)C1=C=O
0.0, 7.0, 16.9, 22.6, 31.6

O=C=N/C=C\CON=O < C=CC(N=C=O)[N+](=O)[O-] < C=CC(N=C=O)ON=O < C=C/C=N\C(=O)ON=O < C=C/C(N=C=O)=[N+](/[O-])O
0.0, 0.8, 1.3, 3.9, 4.5

C/C=C(\N)C(N)=S < C/C=C(/N)C(N)=S < CC1C(=S)C1(N)N < C[C@@H]1[C@]2(N)S[C@]12N
0.0, 4.3, 40.8, 45.0

C=C1C([SiH2]C)=C(C)OC1(C)C < C=C=C([SiH2]C)C(=C)C(C)(C)O < C=C=C([SiH2]C)C(C)(O)C(=C)C < C=C=C([SiH2]C)C1(C)OC1(C)C
0.0, 36.2, 37.2, 42.6

C=C(Br)/N=C(/N)Br < C=C(Br)NC(=N)Br < NC1(Br)CC(Br)=N1 < C=C=NC(N)(Br)Br
0.0, 0.8, 9.9, 20.0

CCC1=NC(=O)CC1 < C=CC(CC)N=C=O < CC/C=C/COC#N < CC[C@@H]1[C@H]2CC(=O)N12 < C=C/C(CC)=N\[C]O
0.0, 14.2, 39.1, 41.0, 60.9

CC1(C)OC(C)(F)P1(C)=S < C=C(C)OC(C)(F)P(C)S < C=C(C)OP(C)(S)=C(C)F
0.0, 19.9, 41.2